Computed activation energies (gas phase, no zero-point energy; ±0.7 kcal/mol)

Start: B/C(C)=N/C(Cl)(Br)SC
* C/[S+]=C(Cl)/N=C(/C)[BH2-]Br, activation energy 28.9 kcal/mol  ([1,4] shift of a group)
* C=C1[BH2-][S+](C)C(Br)=N1.Cl, activation energy 30.3 kcal/mol  (loss of hydrogen chloride)
* CC1=[N+](C(C)(Cl)SBr)[BH2-]1, activation energy 48.0 kcal/mol